Loss of ammonia, calculated (gas phase, electronic energies; closed-shell steps only; ±0.6 kcal/mol)

(barrier; kcal/mol)
C=C(N)C(N)NC>>C=C(N)/C=N/C.N  58.8
BOCC(C)(C)N>>BOCC(=C)C.N  71.5
C[C@]1(N)CC[C@@H](Cl)C1=O>>CC1=CCC(Cl)C1=O.N  72.1
CC1(C)CN1CCN>>C=CN1CC1(C)C.N  73.9
CCC(N)CC(C)C>>CC/C=C/C(C)C.N  74.1
CCC(N)CC(C)C>>C/C=C/CC(C)C.N  77.3